Calculated relative energies of isomers, kcal/mol (electronic energies, gas phase; best shapes found; machine-learned potential)

C/C(CCl)=C(\Cl)CCCl < C=C(C)C(Cl)(CCl)CCl < C=C(C)C(Cl)(Cl)CCCl
0, 4 ± 1, 5 ± 1

C=C(S)C(C)=N < C=C([S-])C(C)=[NH2+] < CC1=C(S)CN1 < C=C([NH-])C(C)=[SH+]
0, 10 ± 1, 19 ± 1, 52 ± 2

CC1=C(Cl)C(C)(CN)C1 < C/C(=C\N)C[C@@H]1C[C@H]1Cl < C[C@@]1(CN)C[C@@H]2C[C@@]21Cl
0, 3 ± 1, 10 ± 1

CC1(C=O)C=N/C(=C\S)CC1 < CC1(C=O)C=NC(=S)CCC1 < C[C@@]1(C=O)C=N[C@@]2(CC1)CS2 < CC1(C=O)C=NC(CS)=CC1 < C[C@@]1(C=O)C=N[C@@H](C=S)CC1 < C=[S+][C-]1CCC(C)(C=O)C=N1 < C[C@]1(C=O)CC[C@@]23S[C@@H]2N3C1
0, 1 ± 1, 2 ± 1, 4 ± 1, 8 ± 1, 34 ± 1, 48 ± 1